Calculated relative energies of isomers, kJ/mol (gas phase, electronic energies; best shapes found)

CC1ONCC1=C=N < C/C=C(/C=N)CN=O < C/C=C(\C=N)CN=O < C=CONCC#CN < C/C=C(\C#[NH+])CN[O-]
0, 5 ± 2, 15 ± 2, 126 ± 2, 157 ± 9